Calculated reactions and barriers (gas phase, electronic energies; relative to separate molecules; products apart, ions in contact; machine-learned potential)

F[B:3](F)[F:4].O=[N+](/[CH:1]=C/OC(F)(F)F)[O-:2]>>[FH:4].[O-][N+](=[C:1]=COC(F)(F)F)[O:2][B:3](F)F
broken C1–H5, B3–F4; formed O2–B3, H5–F4
activation energy 50 ± 1 kcal/mol   energy change 50 ± 1 kcal/mol

F[B:4](F)[F:5].O=[N+:2](/[CH:1]=C/OC(F)(F)F)[O-:3]>>FC(F)(F)O/C=[CH:1]/[F:5].O=[N:2][O:3][B:4](F)F
broken C1–N2, B4–F5; formed C1–F5, O3–B4
activation energy 62 ± 1 kcal/mol   energy change 17 ± 1 kcal/mol


CS(/[CH:1]=C\[N+](=O)[O-])=[O:2].F[B:3](F)F>>C[S+](/[C:1](=C\[N+](=O)[O-])[B-:3](F)(F)F)[OH:2]
broken C1–H4; formed C1–B3, O2–H4
activation energy 40 ± 1 kcal/mol   energy change -2 ± 1 kcal/mol

CS(=O)/C=[CH:1]\[N+:2](=O)[O-:3].F[B:4](F)[F:5]>>CS(=O)/C=[CH:1]\[F:5].O=[N:2][O:3][B:4](F)F
broken C1–N2, B4–F5; formed C1–F5, O3–B4
activation energy 53 ± 1 kcal/mol   energy change 14 ± 1 kcal/mol

CS(/C=[CH:1]\[N+](=O)[O-:2])=[O:3].F[B:4](F)F>>C[S+](C=[C:1]=[N+]([O-])[OH:2])[O:3][B-:4](F)(F)F
broken C1–H5; formed O2–H5, O3–B4
activation energy 60 ± 1 kcal/mol   energy change 17 ± 1 kcal/mol


CS/[CH:1]=C/[N+](=[O:2])[O-:3].F[B:4](F)F>>CS[CH:1]1C=[N+]([O:2][B-:4](F)(F)F)[O:3]1
formed C1–O3, O2–B4
activation energy 37 ± 1 kcal/mol   energy change 13 ± 1 kcal/mol

CS/C=[CH:1]/[N+:2]([O-])=[O:3].F[B:4](F)[F:5]>>CS/C=[CH:1]/[F:5].O=[N:2][O:3][B:4](F)F
broken C1–N2, B4–F5; formed C1–F5, O3–B4
activation energy 56 ± 1 kcal/mol   energy change 17 ± 1 kcal/mol


CP(C)/[CH:1]=[CH:2]/[N+](=O)[O-].[N+](=[CH2:3])=[N-:4]>>CP(C)[C@@H:1]1[C@@H:2]([N+](=O)[O-])[CH2:3]N=[N:4]1
formed C1–N4, C2–C3
activation energy 10 ± 1 kcal/mol   energy change -37 ± 1 kcal/mol

CP(C)/[CH:1]=[CH:2]/[N+](=O)[O-].[N+](=[CH2:3])=[N-:4]>>CP(C)[C@@H:1]1[C@@H:2]([N+](=O)[O-])[N:4]=N[CH2:3]1
formed C1–C3, C2–N4
activation energy 11 ± 1 kcal/mol   energy change -34 ± 1 kcal/mol

CP(C)/C=C/[N+](=O)[O-:1].[N-]=[N+]=[CH2:2]>>CP(C)/C=C/[N+](=O)[O:1][CH2:2]N=[N-]
formed O1–C2
activation energy 31 ± 2 kcal/mol   energy change 6 ± 1 kcal/mol


O=[N+]([O-])/[CH:2]=[CH:1]/C1CO1.[N+](=[CH2:3])=[N-:4]>>O=[N+]([O-])[C@@H:2]1[C@@H:1]([C@H]2CO2)[CH2:3]N=[N:4]1
formed C1–C3, C2–N4
activation energy 8 ± 1 kcal/mol   energy change -35 ± 1 kcal/mol

O=[N+]([O-])/[CH:2]=[CH:1]/C1CO1.[N+](=[CH2:3])=[N-:4]>>O=[N+]([O-])[C@H:2]1[C@H:1]([C@H]2CO2)[N:4]=N[CH2:3]1
formed C1–N4, C2–C3
activation energy 12 ± 1 kcal/mol   energy change -38 ± 1 kcal/mol


CN[CH3:2].O=[N+](/C=C/OC(F)(F)F)[O-:1]>>C[NH+]=[CH2:2].[O-]N(/C=C/OC(F)(F)F)[OH:1]
broken C2–H3; formed O1–H3
activation energy 43 ± 2 kcal/mol   energy change 39 ± 2 kcal/mol


C[NH:3]C.O=[N+]([O-])/[CH:2]=[CH:1]\Cl>>C[N:3](C)[CH:2]([N+](=O)[O-])[CH2:1]Cl
broken N3–H4; formed C1–H4, C2–N3
activation energy 38 ± 1 kcal/mol   energy change -32 ± 1 kcal/mol


C[NH:4]C.C[Si](C)(C)/C=[CH:1]/[N+:2](=O)[O-:3]>>C[Si](C)(C)/C=[CH:1]/[N:4](C)C.O=[N:2][OH:3]
broken C1–N2, N4–H5; formed C1–N4, O3–H5
activation energy 25 ± 1 kcal/mol   energy change -9 ± 1 kcal/mol

C[NH:3]C.C[Si](C)(C)/C=C/[N+:1](=O)[O-:2]>>C[Si](C)(C)/C=C/[N+:1]([O-])([OH:2])[N:3](C)C
broken N3–H4; formed N1–N3, O2–H4
activation energy 41 ± 1 kcal/mol   energy change 22 ± 1 kcal/mol